Lowest calculated barriers found (electronic energies, gas phase; reactants and products apart; closed-shell steps only; machine-learned potential)

Start: O=C(F)C1=NOCCC1=O
* C=C.O=C=C(N=O)C(=O)F, ΔE = 44.2 ± 0.7 kcal/mol, barrier 59.5 ± 0.7 kcal/mol  (retro-[4+2] cycloaddition)
* O=C1CCON2C(=O)C12F, ΔE = 44.7 ± 0.7 kcal/mol, barrier 67.1 ± 0.7 kcal/mol
* C=CC(=O)/C(=N\O)C(=O)F, ΔE = 7.9 ± 0.7 kcal/mol, barrier 67.6 ± 0.7 kcal/mol
* O=C(F)[N+]1=C=C([O-])CCO1, ΔE = 43.3 ± 0.7 kcal/mol, barrier 69.3 ± 0.7 kcal/mol  ([1,2] shift of a group)
* O=C(F)C1=NOCC=C1O, ΔE = 3.1 ± 0.7 kcal/mol, barrier 69.4 ± 0.7 kcal/mol  ([1,3] hydrogen shift)
* C=CC(=O)C(N=O)C(=O)F, ΔE = 25.4 ± 0.7 kcal/mol, barrier 87.4 ± 0.7 kcal/mol
* O=C(F)C1=NO[C@@H]2C[C@]12O, ΔE = 13.5 ± 0.7 kcal/mol, barrier 92.2 ± 0.7 kcal/mol
Start: [BH3-]O[P+](OC)(OC)OCC#C
* BO[PH](OC)(OC)OCC#C, ΔE = 11.2 ± 0.8 kcal/mol, barrier 34.3 ± 0.8 kcal/mol  ([1,3] hydrogen shift)
* BOP(=O)(OC)OCC#C.C, ΔE = -33.8 ± 0.8 kcal/mol, barrier 53.0 ± 0.8 kcal/mol  (loss of methane)
* [BH3-][OH+]P1(OC)(OC)OC1C#C, ΔE = 49.5 ± 0.8 kcal/mol, barrier 68.9 ± 0.8 kcal/mol
Start: CC1=COC(C)=C(C)C(=S)C1
* CC1=CO[C@@H](C)C(C)=C2S[C@@H]12, ΔE = 15.8 ± 0.8 kcal/mol, barrier 54.7 ± 0.8 kcal/mol
* CC1=C2C[C@@](C)(S2)[C@@H]2O[C@]12C, ΔE = 60.4 ± 0.8 kcal/mol, barrier 71.4 ± 0.8 kcal/mol
* C=C=C(C)C(=S)C/C(C)=C\O, ΔE = 25.1 ± 0.8 kcal/mol, barrier 80.8 ± 0.8 kcal/mol
* C=C=C(C)C(=S)CC(C)C=O, ΔE = 18.6 ± 0.8 kcal/mol, barrier 95.9 ± 0.8 kcal/mol
Start: CCCC(C)(CC)OF
* CCCC(F)(CC)OC, ΔE = -71.5 ± 0.6 kcal/mol, barrier 41.9 ± 0.8 kcal/mol
* CC[C@@H]1O[C@@]1(C)CC.F, ΔE = -52.6 ± 0.6 kcal/mol, barrier 42.8 ± 0.6 kcal/mol  (loss of hydrogen fluoride)
* CCC[C@@]1(C)O[C@H]1C.F, ΔE = -52.4 ± 0.6 kcal/mol, barrier 43.9 ± 0.6 kcal/mol  (loss of hydrogen fluoride)
* CCCC1(CC)CO1.F, ΔE = -49.0 ± 0.6 kcal/mol, barrier 46.0 ± 0.6 kcal/mol  (loss of hydrogen fluoride)
Start: C=C1CC2=C(C(=C)O1)C2C
* C=C=C1C(=C)C1C.C=C=O, ΔE = 23.5 ± 0.5 kcal/mol, barrier 47.8 ± 0.5 kcal/mol  (retro-[4+2] cycloaddition)
* C=C1C=C/C(=C/C)C(=C)O1, ΔE = -50.6 ± 0.4 kcal/mol, barrier 53.3 ± 0.5 kcal/mol
* C=C1C=C/C(=C\C)C(=C)O1, ΔE = -50.8 ± 0.4 kcal/mol, barrier 53.6 ± 0.4 kcal/mol
* C=CC1=C=C(C)OC(=C)C1, ΔE = -10.8 ± 0.4 kcal/mol, barrier 59.7 ± 0.4 kcal/mol
* C[C@@H]1C2=C1[C@@]13CC[C@]1(C2)O3, ΔE = 42.2 ± 0.4 kcal/mol, barrier 73.0 ± 2.0 kcal/mol
* C=C1C=C2[C-](C(=C)[OH+]1)C2C, ΔE = 58.2 ± 0.4 kcal/mol, barrier 80.0 ± 0.4 kcal/mol  (hydrogen shift)
* C[C@@H]1C2=C1[C@]13CC[C@@]1(C2)O3, ΔE = 39.1 ± 0.4 kcal/mol, barrier 85.9 ± 2.2 kcal/mol
Start: FCC(F)CBr
* FCC(Br)CF, ΔE = 1.2 ± 0.4 kcal/mol, barrier 58.4 ± 0.4 kcal/mol
* F.FC/C=C\Br, ΔE = 15.9 ± 0.4 kcal/mol, barrier 65.8 ± 0.4 kcal/mol  (loss of hydrogen fluoride)
* F.F/C=C\CBr, ΔE = 13.0 ± 0.4 kcal/mol, barrier 66.3 ± 0.4 kcal/mol  (loss of hydrogen fluoride)
* F.FC/C=C/Br, ΔE = 15.9 ± 0.4 kcal/mol, barrier 66.7 ± 0.4 kcal/mol  (loss of hydrogen fluoride)
* Br.C=C(F)CF, ΔE = 20.4 ± 0.4 kcal/mol, barrier 66.8 ± 0.5 kcal/mol  (loss of hydrogen bromide)
* C=C(F)CBr.F, ΔE = 11.3 ± 0.4 kcal/mol, barrier 69.1 ± 0.4 kcal/mol  (loss of hydrogen fluoride)
* CC(F)(Br)CF, ΔE = -3.2 ± 0.4 kcal/mol, barrier 73.8 ± 0.4 kcal/mol
Start: C1OC2=C(O1)OO2
* O=C1OCOC1=O, ΔE = -162.8 ± 0.3 kcal/mol, barrier 5.5 ± 2.0 kcal/mol  (ring opening)
Start: BC(=C=O)OC.NCC[SiH2]N
* B/C(OC)=C(\[O-])[NH2+][SiH2]CCN, ΔE = -5.8 ± 0.8 kcal/mol, barrier 0.2 ± 0.8 kcal/mol  (addition)
* B/C(=C\O)OC.N[SiH]1CCN1, ΔE = -14.0 ± 0.8 kcal/mol, barrier 15.7 ± 0.8 kcal/mol